Computed reactions and their energies (gas phase, electronic energies; reactants and products apart; ±0.6 kcal/mol)

C=CN(N)OC.FC(Cl)N=S

| product | reaction energy (kcal/mol) | kind |
|---|---|---|
| CON(N)C(C)S/N=C(/F)Cl | -47.2 | addition |
| CON(N)C(C)S/N=C(\F)Cl | -48.4 | addition |

CC(O)(O)CCOC1(O)CO1

| product | reaction energy (kcal/mol) | kind |
|---|---|---|
| CC(=O)CCOC1(O)CO1.O | 11.7 | loss of water |
| CC(O)(O)CCO.O=C1CO1 | 12.8 |  |
| C/C(O)=C/COC1(O)CO1.O | 19.6 | loss of water |
| CC(=O)O.CCOC1(O)CO1 | 2.2 | loss of acetic acid |
| C.O=C(O)CCOC1(O)CO1 | -2.4 | loss of methane |

ONC1=C=CC(O)SC1

| product | reaction energy (kcal/mol) | kind |
|---|---|---|
| O/N=C1/C=CC(O)SC1 | -48.4 | [1,3] hydrogen shift |
| C#CC(=C)NO.OC=S | 8.5 | retro-[4+2] cycloaddition |
| N=C1CSC(O)C=C1O | -81.4 | [1,3] shift of a group |
| O=CC=C=C(CS)NO | -12.1 |  |
| C#CC(CSC=O)NO | -13.0 |  |

C=C(C)C1=C(C)C1Br

| product | reaction energy (kcal/mol) | kind |
|---|---|---|
| CC1=CC/1=C(/C)CBr | 11.2 | [1,5] shift of a group |
| C=C1C(=C(C)C)C1Br | 5.5 | [1,5] hydrogen shift |
| CC(C)=C1C(C)=C1Br | 14.8 | [1,5] hydrogen shift |
| C=C=C(CBr)C(=C)C | -8.4 |  |